Addition, calculated reaction energy (gas phase, no zero-point energy; relative to separate molecules; closed-shell steps only; ±0.8 kcal/mol)

reaction energy in kcal/mol
C=NC(S)CS.F/C(S)=C1/CN1 | FC(=S)[C@@]1(CN[C@H](S)CS)CN1 | -41.6
C/C=N\Cl.NN(Cl)C(=O)O | CC(NCl)OC(=O)N(N)Cl | -11.2
C#CC(=C)NC.O=C(S)C(O)F | C=C(NC)C(=C)OC(=S)C(O)F | -30.6
C#CCSCO.N=C/C(O)=C/N | C=C(CSCO)C(N)C(=O)C=N | -33.1
BrC1=NNCC1.O=N[C@@H]1O[C@@H]1Cl | ON([C@@H]1O[C@@H]1Cl)[C@]1(Br)CCN=N1 | -27.1
C#C[SiH3].CCOC1C=N1 | CCOC1CN1C=C=[SiH2] | -8.9
CON1CC1=O.NCCNC=S | CON1CC1(O)S/C=N\CCN | -8.6
C/C(Cl)=C\CF.C/C=C/CF | C[C@@H](Cl)[C@@H](CF)[C@@H](C)/C=C/F | -23.9
C1=NC=NCC1.O=C1CCSN1 | C1=NCC[C@@H](O[C@@H]2CCSN2)N=1 | +29.6
CNCC(C)N.O=C=S | CC(N)CNCC(O)=S | +8.7